Calculated start, saddle point and product (gas phase, no zero-point energy; ±0.5 kcal/mol)

CC(C)C#CO/C=N\O → C#[N+][O-].CC(C)C=C=O

Reactant (Å):
C 0.57 -0.57 -1.96
C -0.70 -0.33 -1.16
C -1.66 -1.51 -1.27
C -0.39 -0.07 0.26
C -0.12 0.13 1.41
O 0.15 0.32 2.69
C 0.70 1.54 3.06
N 1.55 2.26 2.47
O 2.07 1.86 1.26
H 1.24 0.28 -1.91
H 1.10 -1.45 -1.58
H 0.33 -0.75 -3.00
H -1.20 0.56 -1.55
H -2.59 -1.33 -0.73
H -1.20 -2.42 -0.87
H -1.91 -1.69 -2.32
H 0.35 1.85 4.04
H 1.53 1.13 0.90

Transition state (Å), 41.2 kcal/mol above it:
C 0.71 -0.50 -2.00
C -0.45 -0.24 -1.05
C -1.46 -1.38 -1.10
C 0.04 -0.03 0.34
C -0.13 -0.22 1.57
O -0.09 -0.16 2.80
C 0.38 1.73 2.95
N 1.15 2.11 2.13
O 1.85 1.71 1.11
H 1.43 0.32 -1.98
H 1.24 -1.41 -1.72
H 0.35 -0.61 -3.03
H -0.95 0.68 -1.37
H -2.31 -1.19 -0.44
H -0.99 -2.31 -0.78
H -1.84 -1.52 -2.12
H -0.24 2.02 3.77
H 1.14 0.84 0.67

Product (Å), at -14.0 kcal/mol:
C 0.61 -0.85 -2.12
C -0.43 -0.29 -1.15
C -1.52 -1.31 -0.88
C 0.25 0.16 0.12
C -0.09 -0.28 1.31
O -0.40 -0.66 2.37
C 0.59 2.29 3.26
N 1.37 2.44 2.41
O 2.19 2.66 1.55
H 1.39 -0.12 -2.32
H 1.07 -1.74 -1.71
H 0.14 -1.11 -3.07
H -0.89 0.59 -1.61
H -2.28 -0.91 -0.20
H -1.10 -2.21 -0.43
H -2.02 -1.60 -1.81
H -0.13 1.89 3.93
H 1.08 0.86 0.10

Changing bonds at start, saddle and product (Å; atoms numbered as listed): O6-C7 1.39, 1.94, 3.23; O9-H18 0.97, 1.20, 2.56; C4-H18 2.36, 1.44, 1.08


CO/C(C)=C(\C)OC1CC1 → C1=CC1.COC(C)C(C)=O

Reactant (Å):
C -1.23 -0.84 -2.89
O -0.99 0.39 -2.23
C -0.94 0.31 -0.86
C -2.14 -0.26 -0.17
C 0.11 0.84 -0.23
C 1.30 1.44 -0.90
O 0.06 0.94 1.15
C 1.21 0.48 1.81
C 1.48 -0.99 1.81
C 0.95 -0.31 3.05
H -1.15 -0.64 -3.95
H -2.23 -1.22 -2.67
H -0.49 -1.58 -2.60
H -2.06 -0.11 0.90
H -2.25 -1.33 -0.36
H -3.05 0.23 -0.53
H 1.43 2.47 -0.58
H 2.21 0.90 -0.65
H 1.16 1.42 -1.98
H 2.04 1.17 1.79
H 2.50 -1.33 1.79
H 0.78 -1.60 1.25
H -0.08 -0.47 3.30
H 1.62 -0.17 3.88

Transition state (Å), 59.5 kcal/mol above it:
C -0.75 -1.56 -2.15
O -0.52 -0.19 -1.89
C -0.60 0.15 -0.54
C -1.87 -0.24 0.18
C 0.04 1.38 -0.21
C 0.95 2.04 -1.21
O 0.08 1.73 1.00
C 1.42 0.40 1.91
C 1.26 -0.77 1.23
C 0.60 -0.63 2.59
H -0.54 -1.71 -3.20
H -1.79 -1.84 -1.95
H -0.09 -2.18 -1.55
H -1.93 0.31 1.11
H -1.90 -1.31 0.40
H -2.72 0.00 -0.45
H 1.21 3.03 -0.86
H 1.86 1.45 -1.31
H 0.49 2.09 -2.20
H 2.14 1.15 2.15
H 1.98 -1.47 0.83
H 0.38 -0.50 0.22
H -0.47 -0.51 2.61
H 1.02 -1.12 3.46

Product (Å), at 26.2 kcal/mol:
C -0.93 -1.63 -2.15
O -0.74 -0.28 -1.80
C -0.82 -0.04 -0.41
C -2.23 -0.14 0.14
C -0.20 1.33 -0.13
C 0.77 1.87 -1.14
O -0.48 1.92 0.89
C 2.19 0.48 1.97
C 2.24 -0.71 1.46
C 1.29 -0.54 2.61
H -0.75 -1.71 -3.22
H -1.94 -1.97 -1.93
H -0.22 -2.27 -1.62
H -2.23 0.17 1.18
H -2.60 -1.16 0.07
H -2.89 0.52 -0.42
H 1.21 2.78 -0.75
H 1.54 1.12 -1.34
H 0.26 2.05 -2.08
H 2.49 1.51 1.98
H 2.66 -1.39 0.74
H -0.17 -0.76 0.11
H 0.22 -0.49 2.42
H 1.55 -0.94 3.59

Bond lengths, start to saddle to product (Å; atoms in order): O7-C8 1.40, 2.09, 3.22; C9-H22 1.08, 1.37, 2.76; C3-H22 3.32, 1.40, 1.10